[3,3] sigmatropic shift, calculated (gas phase, no zero-point energy; from a machine-learned potential)

barrier in kJ/mol
- C=CC(=O)OC#CN=N → N=NC(=C=O)CC=C=O: 94 ± 3
- BC(=C)COC(=C)C=C=CO → BC(=C)CCC(=O)C=C=CO: 100 ± 3
- C=C1CC1(C)OC#CCl → CC1=C(CC(Cl)=C=O)C1: 102 ± 3
- C=C=NC(C)(N)C(=O)O → C/C(N)=C(\O)OCC#N: 142 ± 3
- O=C=NOC1(O)C=C1Cl → O=NC(=O)C1(Cl)C=C1O: 164 ± 9
- C#CC(C)N(C)C#N → CC=C=CN=C=NC: 169 ± 2